Calculated reactions (electronic energies, gas phase; closed-shell steps only; machine-learned potential, ±3 kJ/mol)

SN1CONC2=C[CH2:1][SiH2][CH:2]=C21>>SN1CONC2=C1[CH2:2][SiH2][CH:1]=C2
broken C1–H3; formed C2–H3
barrier 185 kJ/mol

SN1CONC2=[CH:1]C[SiH2:2]C=C21>>SN1CONC2=C1C=[SiH:2]C[CH2:1]2
broken Si2–H3; formed C1–H3
barrier 187 kJ/mol

SN1C2=C[SiH2]C[CH:4]=C2[NH:3][O:2][CH2:1]1>>SN(C1=C[SiH2]C[CH2:4]C1=[NH:3])[CH:1]=[O:2]
broken C1–H5, O2–N3; formed C4–H5
barrier 203 kJ/mol

SN1CO[NH:1]C2=[CH:2]C[SiH2]C=C21>>SN1CO[N:1]=C2C1=C[SiH2]C[CH2:2]2
broken N1–H3; formed C2–H3
barrier 232 kJ/mol